Computed barriers and reaction energies (gas phase, electronic energies; reactants and products apart; machine-learned potential, ±0.8 kcal/mol)

C/[CH:1]=C/N(O)[SH:2].CC(C)[P:3](C)[OH:4] → CC(C)[PH:3](C)=[O:4].C[CH2:1]/C=[N+](/O)[S-:2] (exchange): broken S2–H5, O4–H6; formed C1–H6, H5–P3; activation energy 10 kcal/mol; reaction energy -18 kcal/mol

C/[CH:1]=C/N(S)[OH:2].CC(C)P(C)[OH:3] → CC(C)P(C)[OH:3].C[CH2:1]/C=[N+](\S)[O-:2] (exchange): broken O2–H4, O3–H5; formed C1–H5, H4–O3; activation energy 28 kcal/mol; reaction energy 0 kcal/mol

C/[CH:1]=[CH:2]/N(O)S.CC(C)P(C)[OH:3] → CC(C)P(C)[O:3][CH:1](C)[CH2:2]N(O)S (addition): broken O3–H4; formed C1–O3, C2–H4; activation energy 53 kcal/mol; reaction energy -14 kcal/mol

C/[CH:1]=[CH:2]/N(O)S.CC(P(C)O)[CH3:3] → C[C@H](P(C)O)[CH2:3][C@H:1](C)[CH2:2]N(O)S (addition): broken C3–H4; formed C1–C3, C2–H4; activation energy 95 kcal/mol; reaction energy -22 kcal/mol